Loss of nitrogen, calculated (gas phase, no zero-point energy; products apart)

barrier, reaction energy in kcal/mol
- CC(CS)N=[N+]=[N-] → CC(=N)CS.N#N: 40.7 ± 2.1, -54.0 ± 0.5
- CC(CBr)C(=O)N=[N+]=[N-] → CC(CBr)N=C=O.N#N: 26.6 ± 0.7, -54.7 ± 0.6
- C=CCC(C)N=[N+]=[N-] → C=CC/N=C/C.N#N: 42.3 ± 2.1, -45.8 ± 0.6
- C=CCC(C)N=[N+]=[N-] → C=CCC(C)=N.N#N: 41.3 ± 2.1, -54.0 ± 0.6
- CC(CS)N=[N+]=[N-] → C/N=C/CS.N#N: 43.5 ± 2.1, -45.0 ± 0.5
- C=CCC(C)N=[N+]=[N-] → C=CC/C=N\C.N#N: 42.1 ± 2.1, -40.9 ± 0.6